Calculated barriers (gas phase, no zero-point energy; closed-shell steps only)

C=CC([SiH2]C)C(C)=S
  C=C/C([SiH2]C)=C(\C)S   barrier 50.7 ± 0.6 kcal/mol  ([1,3] hydrogen shift)
  C[SiH2]C1=CCSC1C   barrier 55.7 ± 0.6 kcal/mol
  C=C1SCCC1[SiH2]C   barrier 67.3 ± 0.6 kcal/mol

CSN(N)OCBr
  C=O.CSN=[NH2+].[Br-]   barrier 32.6 ± 2.1 kcal/mol

C[C@H]1NOCS[C@@]1(F)Cl
  CC1=C(Cl)SCON1.F   barrier 57.8 ± 0.6 kcal/mol  (loss of hydrogen fluoride)
  CC(=N)C(F)(Cl)SCO   barrier 59.4 ± 2.1 kcal/mol
  C[C@H](Cl)[C@@]1(F)NOCS1   barrier 59.4 ± 0.6 kcal/mol
  CC(NOCCl)C(F)=S   barrier 59.4 ± 0.6 kcal/mol
  C=O.CC(=[NH2+])C(F)([S-])Cl   barrier 74.7 ± 0.6 kcal/mol  (loss of formaldehyde)
  [CH2-][SH+]C(F)(Cl)C(C)N=O   barrier 95.1 ± 0.6 kcal/mol
  C[C@](F)(Cl)[C@H]1NOCS1   barrier 101.6 ± 0.6 kcal/mol

NOCNC(N)F
  F.N=CNCON   barrier 21.2 ± 0.5 kcal/mol  (loss of hydrogen fluoride)